Computed reactions, easiest found (gas phase, no zero-point energy; reactants and products apart; closed-shell steps only)

Reactions of CCC1COC=C=C1N

| product | barrier (kcal/mol) | reaction energy (kcal/mol) |
|---|---|---|
| CCC1COC=CC1=N | 29.8 ± 0.6 | -41.1 ± 0.6 |
| C#C/C(N)=C/CC.C=O | 37.0 ± 0.6 | +14.1 ± 0.6 |
| C#CC(=N)C(CC)CO | 61.3 ± 0.6 | -8.7 ± 0.6 |
| C#C/C(N)=C(/CC)CO | 62.3 ± 0.6 | -7.2 ± 0.6 |


Reactions of CNSC1OCS1

| product | barrier (kcal/mol) | reaction energy (kcal/mol) |
|---|---|---|
| C=S.CNSC=O | 30.5 ± 0.5 | +1.9 ± 0.5 |
| C=O.CNSC=S | 37.0 ± 0.5 | +2.0 ± 0.5 |


Reactions of CN(C)C=N.CNBSC#N

| product | barrier (kcal/mol) | reaction energy (kcal/mol) |
|---|---|---|
| C#N.CNBSC(=N)N(C)C | 86.7 ± 2.1 | +3.2 ± 0.8 |


Reactions of C/C(=C(\O)F)N(C)C

| product | barrier (kcal/mol) | reaction energy (kcal/mol) |
|---|---|---|
| CC(=C=O)N(C)C.F | 49.8 ± 0.6 | +10.0 ± 0.6 |
| CC(C(=O)F)N(C)C | 58.1 ± 0.6 | -24.3 ± 0.6 |
| C.C[N+](C)=C=C([O-])F | 70.6 ± 0.6 | +18.3 ± 0.6 |


Reactions of CN[C@@](Br)(CO)[C@H]1CCN1

| product | barrier (kcal/mol) | reaction energy (kcal/mol) |
|---|---|---|
| CN[C@@]1(CO)NCC[C@@H]1Br | 37.7 ± 0.7 | -12.9 ± 0.7 |


Reactions of CC1=C(C#CC(F)S)NNC1

| product | barrier (kcal/mol) | reaction energy (kcal/mol) |
|---|---|---|
| C=C1CNNC1=C=CC(F)S | 46.7 ± 0.8 | +2.0 ± 0.8 |
| CC1=C(C#CC(F)S)[N-][NH2+]C1 | 56.9 ± 0.8 | +28.1 ± 0.8 |
| C[C@@]1(C(=N)C#C[C@@H](F)S)CN1 | 58.0 ± 2.1 | -1.0 ± 0.8 |


Reactions of C[C@@]1(S)CN[C@H]1Cl

| product | barrier (kcal/mol) | reaction energy (kcal/mol) |
|---|---|---|
| C[C@@]1([S-])C[NH2+][C@H]1Cl | 27.0 ± 0.5 | +24.9 ± 0.5 |
| CC1(S)C=NC1.Cl | 27.6 ± 0.5 | +18.1 ± 0.5 |
| CC(=S)CNCCl | 69.6 ± 0.5 | -5.0 ± 0.5 |
| CNC(Cl)C(C)=S | 70.1 ± 0.5 | -7.0 ± 0.5 |
| C[C@@]1([C@H](S)Cl)CN1 | 74.2 ± 2.1 | +6.0 ± 0.5 |
| C=C1CNC1Cl.S | 75.5 ± 2.1 | +25.8 ± 0.5 |


Reactions of CC[C@@H](C(C)=N)[C@@H](S)N(C)C

| product | barrier (kcal/mol) | reaction energy (kcal/mol) |
|---|---|---|
| CC/C(=C/N(C)C)C(C)=N.S | 46.3 ± 0.8 | +22.0 ± 0.8 |
| C=C(N)[C@H](CC)[C@@H](S)N(C)C | 71.6 ± 0.8 | +7.0 ± 0.8 |
| C.CC[C@@H](C#N)[C@@H](S)N(C)C | 99.8 ± 0.8 | +5.0 ± 0.8 |
| CC#N.CCCC(S)N(C)C | 101.2 ± 0.8 | +10.1 ± 0.8 |
| C.CCC(=C=N)C(S)N(C)C | 112.3 ± 0.8 | +31.8 ± 0.8 |